Loss of ethane, calculated (gas phase, no zero-point energy; products apart; closed-shell steps only; machine-learned potential)

(reaction energy, barrier; kJ/mol)
C/C=C/C(=N/C)SCC | C=NC(=S)/C=C/C.CC | +66 ± 3 | 270 ± 3
CCC(/C=C(/C)O)CC | CC.CC/C=C\C(C)=O | +55 ± 2 | 296 ± 2
C=NCSN(N)CC | C=NCSN=N.CC | +53 ± 2 | 298 ± 9
CCP(NC)NS | C/N=P\NS.CC | +86 ± 2 | 346 ± 2
CCNC(CC)CCCl | CC.CC/N=C/CCCl | +59 ± 3 | 438 ± 3
CCC(CN(C)CBr)N(C)N | CC.CN(N)/C=C/N(C)CBr | +80 ± 3 | 454 ± 3